Computed reactions, easiest found (electronic energies, gas phase; products apart)

{"reactant": "O=C1OC[C@H](C2CC2)[C@H]1O", "reactions_kcal_mol": [{"product": "O[C@]12OC[C@H](C3CC3)[C@H]1O2", "barrier": 54, "reaction_energy": 32, "error": 1}, {"product": "O=CC(CO[C]O)C1CC1", "barrier": 64, "reaction_energy": 54, "error": 1}, {"product": "O.O=C1C=C(C2CC2)CO1", "barrier": 73, "reaction_energy": 6, "error": 1, "type": "loss of water"}, {"product": "C/C(=C/O)C1CC1.O=C=O", "barrier": 79, "reaction_energy": -3, "error": 1, "type": "loss of carbon dioxide"}, {"product": "O=C[C@H](O)[C@H](C=O)C1CC1", "barrier": 83, "reaction_energy": 22, "error": 1}, {"product": "O=C=C(O)C(CO)C1CC1", "barrier": 84, "reaction_energy": 41, "error": 1}, {"product": "O=CC(=O)OCCC1CC1", "barrier": 97, "reaction_energy": 14, "error": 1}]}

* * *

{"reactant": "O=C1OC[C@H](F)[C@H]1[C@H]1CO1", "reactions_kcal_mol": [{"product": "O=C1OCC(F)/C1=C/CO", "barrier": 55, "reaction_energy": -12, "error": 1}, {"product": "F.O=C1OC=C[C@H]1[C@H]1CO1", "barrier": 68, "reaction_energy": 12, "error": 1, "type": "loss of hydrogen fluoride"}, {"product": "O=C=C([C@@H](F)CO)[C@H]1CO1", "barrier": 76, "reaction_energy": 28, "error": 1}, {"product": "O=C[C@@H]([C@@H](F)C=O)[C@H]1CO1", "barrier": 85, "reaction_energy": 26, "error": 1}, {"product": "O=C1/C=C/COC(F)CO1", "barrier": 99, "reaction_energy": 24, "error": 1}]}

* * *

{"reactant": "O=C1CC(C(=O)O)CO1", "reactions_kcal_mol": [{"product": "O=C1CC(CO)C(=O)O1", "barrier": 50, "reaction_energy": 6, "error": 1}, {"product": "O=C1O[C@]2(O)C[C@H]1CO2", "barrier": 54, "reaction_energy": 17, "error": 1}, {"product": "O=C1CC(=C(O)O)CO1", "barrier": 75, "reaction_energy": 26, "error": 1, "type": "[1,3] hydrogen shift"}, {"product": "O=C1CCCO1.O=C=O", "barrier": 78, "reaction_energy": -6, "error": 1, "type": "loss of carbon dioxide"}, {"product": "O=C(O)C1C=C(O)OC1", "barrier": 78, "reaction_energy": 23, "error": 1, "type": "[1,3] hydrogen shift"}, {"product": "O=CCC(C=O)C(=O)O", "barrier": 80, "reaction_energy": 21, "error": 1}, {"product": "O=C=CC(CO)C(=O)O", "barrier": 80, "reaction_energy": 33, "error": 1}, {"product": "O.O=C=C1COC(=O)C1", "barrier": 81, "reaction_energy": 41, "error": 1, "type": "loss of water"}, {"product": "C=C(CC(=O)O)C(=O)O", "barrier": 94, "reaction_energy": 5, "error": 1}, {"product": "CC1COC(=O)OC1=O", "barrier": 94, "reaction_energy": 8, "error": 1}]}

* * *

{"reactant": "O=C1OC[C@H](Cl)[C@H]1Br", "reactions_kcal_mol": [{"product": "O=C1OC[C@@H](Br)[C@@H]1Cl", "barrier": 47, "reaction_energy": 1, "error": 1}, {"product": "Cl.O=C1OCC=C1Br", "barrier": 63, "reaction_energy": 14, "error": 1, "type": "loss of hydrogen chloride"}, {"product": "Cl.O=C1OC=CC1Br", "barrier": 65, "reaction_energy": 17, "error": 1, "type": "loss of hydrogen chloride"}, {"product": "O=C1O[C@H](Cl)C[C@H]1Br", "barrier": 72, "reaction_energy": -2, "error": 1}, {"product": "OC1=C(Br)C(Cl)CO1", "barrier": 79, "reaction_energy": 20, "error": 1, "type": "[1,3] hydrogen shift"}, {"product": "O=C(Cl)OC/C=C\\Br", "barrier": 81, "reaction_energy": 17, "error": 1}, {"product": "O=C[C@H](Cl)[C@@H](Br)C=O", "barrier": 83, "reaction_energy": 22, "error": 1}, {"product": "C=C(Cl)C(Br)C(=O)O", "barrier": 99, "reaction_energy": 9, "error": 2}]}

* * *

{"reactant": "C[C@H]1COC(=O)[C@@H]1O", "reactions_kcal_mol": [{"product": "C[C@H]1CO[C@]2(O)O[C@H]12", "barrier": 53, "reaction_energy": 33, "error": 1}, {"product": "CC(C=O)CO.[C-]#[O+]", "barrier": 62, "reaction_energy": 22, "error": 1, "type": "loss of carbon monoxide"}, {"product": "C[C@@H](C=O)[C@@H](O)C=O", "barrier": 83, "reaction_energy": 21, "error": 1}, {"product": "CC(CO)C(O)=C=O", "barrier": 84, "reaction_energy": 42, "error": 1}, {"product": "C=CCO/C(O)=C\\O", "barrier": 87, "reaction_energy": 50, "error": 1}, {"product": "CCCOC(=O)C=O", "barrier": 97, "reaction_energy": 14, "error": 1}, {"product": "CC1COC(=O)C1=O.[H][H]", "barrier": 99, "reaction_energy": 31, "error": 1, "type": "loss of hydrogen"}]}

* * *

{"reactant": "O=C(O)C[C@H]1COC(=O)[C@H]1C(=O)O", "reactions_kcal_mol": [{"product": "O=C(O)CC1C=C(O)OC1.O=C=O", "barrier": 35, "reaction_energy": 18, "error": 1, "type": "loss of carbon dioxide"}, {"product": "O=C(O)CC1COC(=O)C1=C(O)O", "barrier": 70, "reaction_energy": 8, "error": 1, "type": "[1,3] hydrogen shift"}, {"product": "O=C=C(C(=O)O)C(CO)CC(=O)O", "barrier": 78, "reaction_energy": 26, "error": 1}, {"product": "O=C(O)C[C@H]1CO[C@]2(O)OC(=O)[C@@H]12", "barrier": 80, "reaction_energy": 68, "error": 1}, {"product": "C[C@H]1COC(=O)[C@H]1C(=O)O.O=C=O", "barrier": 80, "reaction_energy": -3, "error": 1, "type": "loss of carbon dioxide"}, {"product": "O=C[C@@H](C(=O)O)[C@H](C=O)CC(=O)O", "barrier": 89, "reaction_energy": 22, "error": 1}]}